[1,5] shift of a group: 6 computed examples (gas phase, electronic energies; closed-shell steps only; from a machine-learned potential, ±0.03 eV)

(reaction energy; eV)
S=C=N/N=C1/CS1>>C=C1N=NC(=S)S1  -0.75
CC1=C(N=C=O)C1F>>CC1=CC/1=N\C(=O)F  -0.14
CC1(C)C=NN=C1C(Cl)=C=O>>CC1=CN=NC1(C)C(Cl)=C=O  0.23
O=C1CC2=C1N(O)C=N2>>O=C1CC2=NC(O)N=C12  -0.80
CC1N=CC(F)=C1Cl>>CC1(Cl)C=NC=C1F  0.26
C#C/C(=C\OC)B(C)CC>>CC=C=C(C=O)B(C)CC  -0.84